Easiest reactions found, calculated (electronic energies, gas phase; relative to the pair in contact; products in contact; closed-shell steps only)

{
 "reactant": "N#CCO.[Br-]",
 "reactions_kj_mol": [
  {
   "product": "OCBr.[C-]#N",
   "reaction_energy": 132,
   "barrier": 231,
   "error": 2,
   "type": "substitution at carbon"
  },
  {
   "product": "N#C[CH-]Br.O",
   "reaction_energy": 176,
   "barrier": 367,
   "error": 2
  }
 ]
}


{
 "reactant": "N#Cc1ccncc1.[CH2-]C#N",
 "reactions_kj_mol": [
  {
   "product": "N#CCC1(C#N)C=C[N-]C=C1",
   "reaction_energy": -46,
   "barrier": 9,
   "error": 3,
   "type": "addition"
  },
  {
   "product": "N#CCC1C=C(C#N)C=C[N-]1",
   "reaction_energy": -69,
   "barrier": 26,
   "error": 3,
   "type": "addition"
  },
  {
   "product": "CC#N.N#CC1=C=C[N-]C=C1",
   "reaction_energy": 4,
   "barrier": 41,
   "error": 3,
   "type": "hydrogen transfer between molecules"
  },
  {
   "product": "N#CCN1C=C[C-](C#N)C=C1",
   "reaction_energy": 5,
   "barrier": 67,
   "error": 3,
   "type": "addition"
  },
  {
   "product": "CC#N.N#Cc1c[c-]ncc1",
   "reaction_energy": 51,
   "barrier": 73,
   "error": 3,
   "type": "hydrogen transfer between molecules"
  }
 ]
}


{
 "reactant": "N#CB(O)O.O=[N+]=O",
 "reactions_kj_mol": [
  {
   "product": "N#[O+].[O-][N+]#CB(O)O",
   "reaction_energy": 25,
   "barrier": 179,
   "error": 2,
   "type": "substitution at oxygen"
  },
  {
   "product": "O=[N+](O)/N=C1\\OB1O",
   "reaction_energy": 193,
   "barrier": 280,
   "error": 2
  },
  {
   "product": "N#CB(O)O[N+](=O)O",
   "reaction_energy": 143,
   "barrier": 295,
   "error": 2,
   "type": "addition"
  }
 ]
}


{
 "reactant": "C[C+](C)C.N#C[N+](=O)[O-]",
 "reactions_kj_mol": [
  {
   "product": "CC(C)(C)[N+]#C[N+](=O)[O-]",
   "reaction_energy": -28,
   "barrier": 1,
   "error": 3,
   "type": "addition"
  },
  {
   "product": "CC(C)C[N+]#C[N+](=O)[O-]",
   "reaction_energy": 1,
   "barrier": 84,
   "error": 3,
   "type": "addition"
  },
  {
   "product": "C[O+]=C(C)C.N#CN=O",
   "reaction_energy": -134,
   "barrier": 202,
   "error": 3
  },
  {
   "product": "CC(C)(C)C#N.O=[N+]=O",
   "reaction_energy": -76,
   "barrier": 206,
   "error": 3,
   "type": "substitution at carbon"
  }
 ]
}


{
 "reactant": "N#Cc1ccc(F)cc1.O=[N+]=O",
 "reactions_kj_mol": [
  {
   "product": "N#CC1=C[C@@H]2C(F)=C[C@H]1O[N+]2=O",
   "reaction_energy": 37,
   "barrier": 67,
   "error": 4,
   "type": "[4+2] cycloaddition"
  }
 ]
}


{
 "reactant": "C[O-].N#CCc1ccccc1",
 "reactions_kj_mol": [
  {
   "product": "CO.N#C[CH-]c1ccccc1",
   "reaction_energy": -63,
   "barrier": 6,
   "error": 3,
   "type": "hydrogen transfer between molecules"
  },
  {
   "product": "CO.N#CCc1[c-]cccc1",
   "reaction_energy": 47,
   "barrier": 51,
   "error": 3,
   "type": "hydrogen transfer between molecules"
  },
  {
   "product": "COC1C=C[C-](CC#N)C=C1",
   "reaction_energy": 62,
   "barrier": 82,
   "error": 3,
   "type": "addition"
  },
  {
   "product": "COCc1ccccc1.[C-]#N",
   "reaction_energy": -9,
   "barrier": 155,
   "error": 3,
   "type": "substitution at carbon"
  }
 ]
}